Isomers, calculated energies in kcal/mol (electronic energies, gas phase; best shapes found; machine-learned potential, ±0.6 kcal/mol)

isomer,energy
C[C@@H]1CCC[C@@H]1C#N,0
C=CC1CCC=C1N,20
C[C@H]1[C@@H]2CC[C@H]1C2=N,31
C/C=C/CCC=C=N,43
C[C@@H]1[C@@H]2[C]N[C@H]1CC2,46

isomer,energy
C/C=C1\C(=O)CC1N,0
C=C/C(=C\N)C(=C)O,1
C=CC(=C=O)C(C)N,1
C=CC1=C(O)CC1N,11
C/C=C1/C(O)=CC1N,14
C=C[C-]1C(O)=CC1[NH3+],62